Calculated barriers for different R in [R]C(C)=C=O with methoxymethyl cation (substitution at carbon) (electronic energies, gas phase; relative to the pair in contact; products in contact; lowest routes found; from a machine-learned potential)

R = 2-furyl: C=[O+]C.CC(=C=O)c1ccco1 → C=O.C[O+]=C=C(C)c1ccco1

R,barrier / kcal/mol,reaction energy / kcal/mol
2-furyl,50.8 ± 0.6,11.1 ± 0.5
difluoromethyl,24.8 ± 0.7,17.8 ± 0.7
H,49.9 ± 0.3,11.7 ± 0.3
methoxymethyl,53.1 ± 0.5,10.0 ± 0.4
bromo,49.0 ± 0.6,13.3 ± 0.6
formyl,51.8 ± 0.4,14.6 ± 0.4
hydroxymethyl,51.5 ± 0.4,9.8 ± 0.4